Calculated reactions, lowest barriers found (gas phase, no zero-point energy; reactants and products apart; machine-learned potential)

CC1=CC1N=N.SC1=CC=CC1

| product | barrier (kcal/mol) | reaction energy (kcal/mol) | kind |
|---|---|---|---|
| CC1=C[C@@H]1NN[C@H]1C=CCC1=S | 10 ± 1 | -10 ± 1 | addition |
| C[C@@]12[C@@H]([C@@H]3C=C[C@@]1(S)C3)[C@@H]2N=N | 11 ± 1 | -39 ± 1 | [4+2] cycloaddition |
| C[C@@]1([C@H]2C=CCC2=S)C[C@@H]1N=N | 16 ± 1 | -45 ± 1 | addition |

Cc1ccc(NC(=S)NS)cc1

| product | barrier (kcal/mol) | reaction energy (kcal/mol) | kind |
|---|---|---|---|
| Cc1ccc([NH2+]C(=S)N[S-])cc1 | 26 ± 1 | 22 ± 1 | [1,4] hydrogen shift |
| Cc1ccc(NC([S-])[NH+]=S)cc1 | 76 ± 2 | 41 ± 2 | [1,3] hydrogen shift |
| CC1=CC/C(=N/C(=S)NS)C=C1 | 79 ± 1 | 29 ± 1 | [1,3] hydrogen shift |

CCNC(N)=S

| product | barrier (kcal/mol) | reaction energy (kcal/mol) | kind |
|---|---|---|---|
| CC/N=C(\N)S | 38 ± 1 | 15 ± 1 | [1,3] hydrogen shift |
| CCNC(=N)S | 39 ± 1 | 13 ± 1 | [1,3] hydrogen shift |
| CC/N=C(/[NH3+])[S-] | 46 ± 1 | 28 ± 1 | [1,3] hydrogen shift |
| CC[NH2+]C(=N)[S-] | 47 ± 1 | 26 ± 1 | [1,3] hydrogen shift |
| C=C.N=C(N)S | 59 ± 1 | 35 ± 1 | loss of ethylene |
| CCSC(=N)N | 71 ± 1 | 8 ± 1 | [1,3] shift of a group |
| C.C=NC(N)=S | 99 ± 1 | 25 ± 1 | loss of methane |
| C.NC1=NCS1 | 99 ± 1 | 31 ± 1 | loss of methane |

CC(C)(C)NC(N)=S

| product | barrier (kcal/mol) | reaction energy (kcal/mol) | kind |
|---|---|---|---|
| CC(C)(C)/N=C(\N)S | 37 ± 1 | 16 ± 1 | [1,3] hydrogen shift |
| CC(C)(C)NC(=N)S | 38 ± 1 | 12 ± 1 | [1,3] hydrogen shift |
| CC(C)(C)[NH2+]C(=N)[S-] | 44 ± 1 | 23 ± 1 | [1,3] hydrogen shift |
| CC(C)(C)/N=C(/[NH3+])[S-] | 44 ± 1 | 27 ± 1 | [1,3] hydrogen shift |
| C=C(C)C.N=C(N)S | 54 ± 1 | 31 ± 1 |  |
| CC(C)(C)SC(=N)N | 69 ± 1 | 9 ± 1 | [1,3] shift of a group |
| C.CC(C)=[NH+]C(=N)[S-] | 73 ± 1 | 38 ± 1 | loss of methane |
| CC1(C)CC(N)(S)N1 | 89 ± 1 | 26 ± 1 |  |
| C.CC(C)=NC(N)=S | 90 ± 1 | 16 ± 1 | loss of methane |

OCC1(Cl)CNC1

| product | barrier (kcal/mol) | reaction energy (kcal/mol) | kind |
|---|---|---|---|
| Cl.OCC1=CNC1 | 53 ± 1 | 24 ± 1 | loss of hydrogen chloride |
| Cl.OCC12CN1C2 | 54 ± 1 | 36 ± 1 | loss of hydrogen chloride |
| NCC1(Cl)COC1 | 71 ± 1 | 2 ± 1 |  |
| CNCC(Cl)C=O | 92 ± 1 | -10 ± 1 |  |
| C=O.ClC1CNC1 | 101 ± 1 | 23 ± 1 | loss of formaldehyde |

C[C@@H]1OC(N(C)C)=C[C@H]1O

| product | barrier (kcal/mol) | reaction energy (kcal/mol) | kind |
|---|---|---|---|
| C[C@@H]1OC(=[N+](C)C)C[C@H]1[O-] | 50 ± 1 | 32 ± 1 | [1,3] hydrogen shift |
| CC/C(O)=C\C(=O)N(C)C | 60 ± 1 | -14 ± 1 |  |
| C=CC(O)/C=C(\O)N(C)C | 61 ± 1 | 13 ± 1 |  |
| C[C@@H]1O[C@H](N(C)C)[C@H]2O[C@H]21 | 89 ± 1 | 22 ± 1 |  |